Calculated reaction energies (electronic energies, gas phase; relative to separate molecules; products apart, ions in contact; closed-shell steps only)

reaction, reaction energy (kcal/mol)
CNN(C)/C=N/C(=C=O)PO>>CNN(C)C1N=C(PO)C1=O,+12.4 ± 0.8
CNN(C)/C=N/C(=C=O)PO>>C/N=C/NC(=C=O)PO.C=N,-6.0 ± 0.8
CNN(C)/C=N/C(=C=O)PO>>CNN(C)/C=N/C=C=O.O=P,+31.5 ± 0.8
C1=COCOC=1.COCNC=O>>COCC1=COCOC1NC=O,-69.5 ± 0.8
C1=COCOC=1.COCNC=O>>COCN[C@@H](O)[C@@H]1C#COCO1,+24.6 ± 0.8
CCC1(C)CNC1(C)C>>C=C(C)CC.CC(C)=N,+7.0 ± 0.6
CCC1(C)CNC1(C)C>>C=C(C)C(C)(CC)CN,-3.0 ± 0.6
CCC1(C)CNC1(C)C>>C.CCC1(C)CN=C1C,+12.4 ± 0.6
CCC1(C)CNC1(C)C>>CCC1(C)N(C)C1(C)C,+9.4 ± 0.6
N/C=C1/COC(=S)C1>>C=C(C=N)CC(=O)S,-1.2 ± 0.6
N/C=C1/COC(=S)C1>>N=C[C@@]12CO[C@]1(S)C2,+42.0 ± 0.6
N/C=C1/COC(=S)C1>>N/C=C1\C=C(S)OC1,+10.6 ± 0.6
N/C=C1/COC(=S)C1>>N=CC1=CC(=S)OC1.[H][H],+29.3 ± 0.6
N/C=C1/COC(=S)C1>>N/C=C(/C=O)CC=S,+4.8 ± 0.6
N/C=C1/COC(=S)C1>>N/C=C(\C=C=S)CO,+21.6 ± 0.6
[O-]/C=C\C(F)F>>O=C/C=C/F.[F-],+19.7 ± 0.4
[O-]/C=C\C(F)F>>O/C=C\[C-](F)F,+43.3 ± 0.4
[O-]/C=C\C(F)F>>O/[C-]=C\C(F)F,+40.3 ± 0.4
CB/C=C/N=C/CS>>CB/C=C/NC1CS1,-2.7 ± 0.6
CB/C=C/N=C/CS>>CB1CC1/N=C/CS,+18.1 ± 0.6
CB/C=C/N=C/CS>>C[BH-]1CC=NC=C[SH+]1,-3.6 ± 0.6
CB/C=C/N=C/CS>>CB/C=C/N/C=C/S,-2.4 ± 0.6
CC1(C)SC1(Cl)Cl>>CC(C)(Cl)C(=S)Cl,-5.9 ± 0.5
CC1(C)SC1(Cl)Cl>>C=C(C)C(S)(Cl)Cl,+6.3 ± 0.5
CC1(C)SC1(Cl)Cl>>CC1CSC1(Cl)Cl,-1.3 ± 0.5
C=C=C1OS1.O/N=C1/C2[BH2-][NH+]12>>C=C[C@@]1(/[N+](O)=C2\[C@H]3[BH2-]N23)OS1,-35.4 ± 0.8
C=C=C1OS1.O/N=C1/C2[BH2-][NH+]12>>C=C(C1=[S+]O1)N(O)[C-]1C2[BH2-][NH+]12,+21.9 ± 2.1
C=C=C1OS1.O/N=C1/C2[BH2-][NH+]12>>C=CC1(C2(N=O)C3[BH2-][NH+]32)OS1,-44.4 ± 0.8
C=C=C1OS1.O/N=C1/C2[BH2-][NH+]12>>CC(=C1/OS1)/[N+](O)=C1\C2[BH2-]N12,-29.1 ± 0.8